Isomers, calculated energies in kJ/mol (gas phase, electronic energies; best shapes found; from a machine-learned potential)

isomer,energy
O=CCS/N=C/F,0
O=CCC(F)N=S,77 ± 9
F[C@H](N=S)[C@H]1CO1,172 ± 9

isomer,energy
O=C(OCB(O)O)OCc1cccs1,0
O=C(OCc1cccs1)OB(O)CO,32 ± 4
OB1COC(O)(OCc2cccs2)O1,72 ± 4
C=C1SC=CC1OC(=O)OCB(O)O,91 ± 4
O=C(OCB(O)O)OCC1=[SH]#CC=C1,357 ± 4

isomer,energy
Cn1ncc2c1CCCC2,0
CC12C=NN=C1CCCC2,71 ± 3
CC12CCCCC1=CN=N2,84 ± 3
CC1=NN=CC12CCCC2,89 ± 3
C=CCCC1=C(C)N=NC1,172 ± 3

isomer,energy
CC(C)(CO)C(=N)OP,0
CC(C)(N)C(C=O)OP,38 ± 3
CC(C)(N)/C(=C/O)OP,69 ± 3
CC1(C)NC1(CO)OP,98 ± 3
C[C-](C)/[NH+]=C(/CO)OP,216 ± 3